Addition, calculated barrier (gas phase, electronic energies; relative to separate molecules; closed-shell steps only; machine-learned potential)

(barrier; kJ/mol)
C=C(Cl)N(C)S.CNS>>CNSCC(Cl)N(C)S  167 ± 3
C#C/C(O)=N\O.CNC(=O)NF>>C/N=C(/NF)O/C=C/C(O)=N\O  210 ± 4
CS/C(P)=C\F.O=CC(=O)CF>>CSC(=P)C(F)OCC(=O)CF  112 ± 4
C/N=C(/O)CCl.C=NC1=CON1>>C=NC(O)(CCl)CNC1=CON1  170 ± 4
Oc1cc[nH]c1.S=C1CNS1>>SC1(Oc2cc[nH]c2)CNS1  138 ± 3
C=C(C)CCCl.OCOOF>>CC(CCCl)COCOOF  233 ± 3
N#CN1C=CO1.O=CO>>N=C(OC=O)N1C=CO1  73 ± 3
C=C(O)BCC.O=C(F)PCF>>C=C(O)B(CC)OC(F)PCF  54 ± 4
C#C/C=C\C=C.NSN1C=CC1>>C#CC(/C=C\C)C1=CN(SN)C1  287 ± 9
CC(O)/C=C\S.O=C=NC#CO>>O=CN=C=C(O)CC(O)/C=C\S  287 ± 4